Easiest reactions found, calculated (gas phase, electronic energies; products apart; from a machine-learned potential, ±0.8 kcal/mol)

{
  "reactant": "C=C1NC(S)NC1(CC)CC",
  "reactions_kcal_mol": [
    {
      "product": "C=C1NC=NC1(CC)CC.S",
      "reaction_energy": 3.8,
      "barrier": 23.7,
      "type": "loss of hydrogen sulfide"
    },
    {
      "product": "C=C1[NH2+]C([S-])NC1(CC)CC",
      "reaction_energy": 22.7,
      "barrier": 31.0,
      "type": "[1,3] hydrogen shift"
    },
    {
      "product": "C=C1[N-]C(S)[NH2+]C1(CC)CC",
      "reaction_energy": 36.0,
      "barrier": 72.3,
      "type": "hydrogen shift"
    },
    {
      "product": "CCC1(CC)NC(S)N=C1C",
      "reaction_energy": -8.9,
      "barrier": 75.5
    },
    {
      "product": "[CH-]=C1[NH2+]C(S)NC1(CC)CC",
      "reaction_energy": 75.5,
      "barrier": 84.0,
      "type": "[1,3] hydrogen shift"
    }
  ]
}